Computed reactant, transition state and product (electronic energies, gas phase; machine-learned potential, ±0.5 kcal/mol)

CCC1(N)CC=N1 → C=C/N=C(/N)CC (ring opening)

Start (Å)
C -1.55 -1.24 -0.51
C -0.78 0.01 -0.91
C 0.16 0.51 0.16
N -0.55 0.81 1.38
C 1.45 -0.33 0.37
C 2.07 0.90 -0.23
N 1.03 1.63 -0.37
H -2.19 -1.58 -1.32
H -0.87 -2.05 -0.25
H -2.17 -1.05 0.36
H -0.19 -0.17 -1.81
H -1.47 0.83 -1.15
H 0.08 1.23 2.05
H -1.27 1.49 1.19
H 1.70 -0.53 1.41
H 1.52 -1.25 -0.21
H 3.09 1.17 -0.49

Saddle point (Å), 25.6 kcal/mol above the start
C -1.56 -1.05 -0.53
C -0.75 0.19 -0.88
C 0.09 0.72 0.25
N -0.59 1.04 1.39
C 1.66 -0.65 0.26
C 2.08 0.59 -0.29
N 1.20 1.53 -0.05
H -2.15 -1.37 -1.38
H -0.89 -1.86 -0.24
H -2.25 -0.87 0.30
H -0.09 -0.01 -1.72
H -1.43 1.00 -1.18
H -0.18 1.72 1.99
H -1.58 0.91 1.44
H 1.53 -0.67 1.33
H 1.96 -1.61 -0.17
H 2.99 0.80 -0.86

Product (Å), -12.2 kcal/mol from the start
C -1.60 -1.00 -0.07
C -0.85 0.18 -0.68
C -0.06 0.96 0.33
N -0.82 1.66 1.24
C 2.13 -1.13 -0.27
C 2.06 0.21 -0.31
N 1.22 1.01 0.45
H -2.21 -1.50 -0.82
H -0.91 -1.73 0.34
H -2.26 -0.67 0.74
H -0.17 -0.17 -1.46
H -1.56 0.86 -1.14
H -0.30 2.32 1.79
H -1.72 1.99 0.91
H 1.47 -1.70 0.37
H 2.87 -1.66 -0.85
H 2.78 0.76 -0.91

Bond lengths, start to saddle to product (Å; atoms in order): C3–C5 1.56, 2.08, 3.08